[3,3] sigmatropic shift, calculated (electronic energies, gas phase; closed-shell steps only; ±0.03 eV)

(barrier, reaction energy; eV)
C=C1C(=O)N=COC1=O | O=C=C1CN(C=O)C1=O | 3.08 | +0.64
C=CSC(=O)C1=C(CBr)S1 | O=C=C1SC1(CBr)CC=S | 0.99 | -0.42
C=CCNC(=C)CCO | C=CCCC(=N)CCO | 1.48 | -0.48
C=C(C)SC(Cl)=C=O | CC(=S)COC#CCl | 2.46 | +1.79
C=C(C)C(N)O/N=C\F | C/C(=C\N)CC(F)N=O | 1.46 | +0.38
C=CC(=C)C(C)N=C | C=C=CCC/N=C/C | 2.29 | +0.43
C=C=NC(Cl)C=C=CF | C#CC(F)C(=C)/N=C/Cl | 1.29 | -0.44
C=C=C1CNOC(=O)C1 | C=C1OCC#CCNO1 | 3.51 | +2.37
C=C=NC1CCCC1=C=C | C=C1CC#CCCC/C=N/1 | 1.15 | -0.10
C=C=NC1CCCC1=C=C | C=C(CC#N)C1=CCCC1 | 0.93 | -2.02
C=NC1CC=CC(C)=C1S | C=CC1CN=CC(S)=C1C | 2.49 | +0.01
O=C=C1CP1C=O | C=C1P=COC1=O | 1.04 | -1.34